Calculated reactions, lowest barriers found (gas phase, electronic energies; relative to separate molecules; products apart, ions in contact; closed-shell steps only; machine-learned potential)

CC(=O)OC/N=C(\[O-])F
* C=NC(=O)F.CC(=O)[O-], activation energy 0.59 ± 0.03 eV; energy change 0.52 ± 0.03 eV  (dissociation)
C=C(Cl)[C@]1([C@](C)(N)C=O)CO1
* C=C(Cl)[C@H](C=O)[C@](C)(N)C=O, activation energy 2.65 ± 0.09 eV; energy change -0.84 ± 0.03 eV
O=C1C(=O)C2=C1OC2=S
* O=C1C(=O)C(=C=S)C1=O, activation energy 0.13 ± 0.03 eV; energy change -2.48 ± 0.03 eV  (ring opening)
* O=C=C=C1C(=O)SC1=O, activation energy 0.84 ± 0.03 eV; energy change -2.51 ± 0.03 eV
C[C@H]1OC(C)(C)[C@@](C)(F)O1
* C=COC(C)(C)C(C)(O)F, activation energy 2.82 ± 0.03 eV; energy change 0.80 ± 0.03 eV
* C=COC(C)(F)C(C)(C)O, activation energy 3.16 ± 0.03 eV; energy change 0.84 ± 0.03 eV
* C=C(F)C(C)(C)OC(C)O, activation energy 3.39 ± 0.03 eV; energy change 1.08 ± 0.03 eV
* CC1(C)OC1(C)F.CC=O, activation energy 3.73 ± 0.03 eV; energy change 1.59 ± 0.03 eV  (loss of acetaldehyde)
C/C=C(/C)OC(F)COC
* CCC(C)=O.CO/C=C/F, activation energy 2.38 ± 0.03 eV; energy change 0.48 ± 0.03 eV
* CCC(C)=O.CO/C=C\F, activation energy 2.71 ± 0.03 eV; energy change 0.48 ± 0.03 eV
* C=C(F)O/C(C)=C\C.CO, activation energy 3.50 ± 0.03 eV; energy change 0.74 ± 0.03 eV  (loss of methanol)
* COC[C@H](F)[C@H](C)C(C)=O, activation energy 3.55 ± 0.09 eV; energy change -0.64 ± 0.03 eV  ([1,3] shift of a group)
* C=C=CC.COCC(O)F, activation energy 3.65 ± 0.03 eV; energy change 1.23 ± 0.03 eV
CCOC#CBr.N#CC(=O)C=O
* CCO/C(=C\Br)OC(=C=O)C#N, activation energy 1.62 ± 0.04 eV; energy change -1.57 ± 0.04 eV  (addition)
C1=C(C2=NC2)N1.N=CON=C=S
* N=CO/N=C1/SC2/C(=C3\C[N-]3)[NH+]12, activation energy 0.08 ± 0.04 eV; energy change -0.73 ± 0.04 eV  ([2+2] cycloaddition)
* N=CON1C(=S)[C@]2(C3=NC3)N[C@H]12, activation energy 0.36 ± 0.04 eV; energy change -2.13 ± 0.04 eV  ([2+2] cycloaddition)
OBOPC1=C(CBr)CN=C1
* OBOPC1=CN=CC1CBr, activation energy 1.29 ± 0.03 eV; energy change 0.13 ± 0.03 eV  ([1,5] hydrogen shift)
* OBOPc1c[nH]cc1CBr, activation energy 1.51 ± 0.03 eV; energy change -0.76 ± 0.03 eV  ([1,5] hydrogen shift)
* O=BO.P=C1C=NCC1CBr, activation energy 2.13 ± 0.03 eV; energy change 1.08 ± 0.03 eV
* OB1OP[C@H]2C=NC[C@]12CBr, activation energy 2.69 ± 0.03 eV; energy change -0.08 ± 0.03 eV
* OB1OPC2=CN1CC2CBr, activation energy 2.72 ± 0.03 eV; energy change 0.75 ± 0.03 eV
* BrC[C@H]1CN=C[C@]12OBOP2, activation energy 3.00 ± 0.04 eV; energy change -0.02 ± 0.03 eV
CC(=C=O)NCCl
* C=NC(C)=C=O.Cl, activation energy 1.25 ± 0.02 eV; energy change 0.68 ± 0.02 eV  (loss of hydrogen chloride)
* CC#CO.N=CCl, activation energy 2.93 ± 0.02 eV; energy change 1.69 ± 0.02 eV
CC1=C=C[C@H]2CC[C@]1(C)O2
* CC#C/C=C\CCC(C)=O, activation energy 1.04 ± 0.02 eV; energy change -0.93 ± 0.02 eV
* C#C/C(C)=C(\C)CCC=O, activation energy 2.52 ± 0.02 eV; energy change -0.55 ± 0.02 eV
NCNCC(N)C(N)=O
* N=C(O)C(N)CNCN, activation energy 2.14 ± 0.03 eV; energy change 0.63 ± 0.03 eV  ([1,3] hydrogen shift)
* C=NCN.N/C=C(\N)O, activation energy 2.38 ± 0.03 eV; energy change 2.03 ± 0.03 eV
* C=NCC(N)C(N)=O.N, activation energy 2.43 ± 0.03 eV; energy change 0.53 ± 0.03 eV  (loss of ammonia)
* NCNC[C@H]1N[C@@]1(N)O, activation energy 2.73 ± 0.03 eV; energy change 1.46 ± 0.03 eV
* CNCN.N=CC(N)=O, activation energy 4.50 ± 0.03 eV; energy change 1.03 ± 0.03 eV
C1COC2(CCS2)O1
* C=C1OCCO1.C=S, activation energy 1.62 ± 0.02 eV; energy change 1.34 ± 0.02 eV  (retro-[2+2] cycloaddition)
* SCC=C1OCCO1, activation energy 2.20 ± 0.03 eV; energy change 0.15 ± 0.02 eV